Isomers by computed energy, kcal/mol (gas phase, electronic energies; best shapes found; machine-learned potential)

isomer,energy
NN1CCC=C=C(S)C1,0
NN1CCCC2=C(C1)S2,1 ± 1
C#CC(=S)CN(N)CC,3 ± 1
C=C=C([S-])/C=[N+](/N)CC,10 ± 1
C#CC1(S)CN(CC)N1,11 ± 1

isomer,energy
O=C1NCC2=C1OCCC2,0
NCC1=C(C=O)OCC=C1,35 ± 1
NCC1=CCCOC1=C=O,44 ± 1

isomer,energy
N=c1occc(Cl)c1O,0
[NH2+]=c1occc(Cl)c1[O-],6 ± 1
N=C1OCC=C(Cl)C1=O,10 ± 1
N#CC(=O)/C(Cl)=C\CO,21 ± 1

isomer,energy
S/N=C1\CCC=N1,0
C1CN2S3=NC23C1,21 ± 2
S=NC1=NCCC1,22 ± 2
C=CCN=C=NS,28 ± 2

isomer,energy
C/N=N/N[C@H]1CC[C@@H](S)O1,0
CN1NN[C@H]2CC[C@H](O2)S1,16 ± 1
CN1N/N=C\CCC(O)S1,21 ± 1
CN(S)NNC1CC=CO1,28 ± 1

isomer,energy
C/C=C/C(=O)C=S,0
CC/C=C(/[O-])C#[S+],39 ± 1
CCC1OC1=C=S,41 ± 1
C/C=C/OC#CS,45 ± 1
C/C=C\OC#CS,45 ± 1

isomer,energy
C=C1CC(=O)C(C)(N)C1=C,0
C=C1NC(C)(C(C)=O)C1=C,21 ± 1
C#CC(=C)C(C)(N)C(C)=O,31 ± 1
C#CC(=C)C(C)(N)C(=C)O,40 ± 1
C[C@]12C=C=C(CO1)[C@]2(C)N,88 ± 1

isomer,energy
CNC(=O)NCN,0
C/N=C(\O)NCN,16 ± 1
CNC1(O)NCN1,36 ± 1

isomer,energy
CC1=NNSC1(C)F,0
CC1=NN[S+](F)[C-]1C,2 ± 1
CC(C)(N=N)C(F)=S,13 ± 1
C[C-]1[NH+]=NSC1(C)F,14 ± 1
C/C(F)=C(C)\N=[NH+]/[S-],24 ± 1

isomer,energy
O=CC1(Cl)C(=S)C(F)=C1F,0
O=C=C(Cl)/C(F)=C(/F)C=S,1 ± 1
O=CC(Cl)=C=C(F)C(F)=S,6 ± 1
O=C/C(Cl)=C(\F)C(F)=C=S,6 ± 1